Calculated relative energies of isomers, kcal/mol (electronic energies, gas phase; best shapes found; from a machine-learned potential, ±0.5 kcal/mol)

CCN(C)C(C)=N  0
CC/N=C(\C)NC  1
CCN/C(C)=N/C  1
C=C(NC)NCC  9